Computed activation energies (gas phase, electronic energies; relative to separate molecules; closed-shell steps only)

Reactions of C=C/C=C/OC.FCF
  C/C=C\C(OC)C(F)F   activation energy 2.44 ± 0.03 eV
  C=C[C@@H](CF)[C@H](F)OC   activation energy 3.37 ± 0.03 eV
Reactions of C=C/C=C\OC.CF
  COC/C=C\CCF   activation energy 2.77 ± 0.09 eV
  CC/C=C/C(F)OC   activation energy 2.85 ± 0.02 eV
  CO/C=C\CCCF   activation energy 3.11 ± 0.03 eV
  CO/C=C\C(C)CF   activation energy 3.26 ± 0.02 eV
  CCC(F)/C=C\OC   activation energy 3.50 ± 0.02 eV